Computed reactions and their energies (gas phase, electronic energies; reactants and products apart; closed-shell steps only)

C#N.O=C1C=C(c2ccccc2)C(=O)O1

| product | reaction energy (kJ/mol) |
|---|---|
| O=C1OC(=O)[C@H]2C=N[C@H]3C=CC=CC3=C12 | 30 ± 4 |
| O=C1OC2=C(c3ccccc3)C1N=CO2 | 256 ± 4 |
| O=C1OC2=CC1(c1ccccc1)N=CO2 | 281 ± 4 |


N.N#CC1=CC(=O)OC1=O

| product | reaction energy (kJ/mol) |
|---|---|
| N#CC1=C([O-])OC(=O)C1[NH3+] | 40 ± 3 |
| N#C/C(=C/C(=O)O)C(N)=O | -63 ± 3 |
| N#CC1=CC(=O)OC1(N)O | -33 ± 3 |
| N#CC1=CC(N)(O)OC1=O | -27 ± 3 |
| N#CC1(N)CC(=O)OC1=O | -57 ± 3 |


B.CS(=O)C1=CC(=O)OC1=O

| product | reaction energy (kJ/mol) |
|---|---|
| BOC(=O)/C(=C\C=O)S(C)=O | -146 ± 3 |


C=CC(=C)C.CP(C)C1=CC(=O)OC1=O

| product | reaction energy (kJ/mol) |
|---|---|
| C=CC(=C)CC1(O)OC(=O)C=C1P(C)C | -28 ± 4 |


ONC1O[SiH2]1.S=C1COCS1

| product | reaction energy (kJ/mol) |
|---|---|
| ON([C@H]1O[SiH2]1)[C@@]1(S)COCS1 | -33 ± 3 |
| C1OC[C@H](SON[C@@H]2O[SiH2]2)S1 | 5 ± 3 |


C=C1[C@H](O)CO[C@]1(C)OP

| product | reaction energy (kJ/mol) |
|---|---|
| C[C@]12OC[C@@H](O)[C@@]1(C)PO2 | -60 ± 3 |
| C=C1OCC(O)C1=C.OP | 81 ± 3 |
| C=C(OP)C(=C)C(O)CO | 58 ± 3 |
| C[C@@H]1C(=O)CO[C@]1(C)OP | -74 ± 3 |
| C=C1C=COC1(C)OP.O | 24 ± 3 |
| C/C(OP)=C(/C)C(O)C=O | 18 ± 3 |
| C=C(O)C(=C)C(C)(O)OP | 19 ± 3 |
| C=C(C=O)C(C)(OC)OP | 42 ± 3 |


C=C=C(N)NO.C[C-]1[S+]2OC12F

| product | reaction energy (kJ/mol) |
|---|---|
| C=C(/C(N)=N\O)[C@]1(C)SO[C@H]1F | -259 ± 4 |
| C=C(C(=N)NO)[C@]1(C)SO[C@H]1F | -230 ± 4 |


CC(=O)C1=CC(=O)OC1=O.FB(F)F

| product | reaction energy (kJ/mol) |
|---|---|
| CC(=O)C1=CC(F)(OB(F)F)OC1=O | 25 ± 4 |


CC#CC1=CC(=O)OC1=O.O=CO

| product | reaction energy (kJ/mol) |
|---|---|
| CC#C[C@H]1C(=O)OC(=O)[C@@H]1OC=O | -16 ± 2 |
| C=C=C(C1=CC(=O)OC1=O)C(O)O | -4 ± 2 |
| CC1=C=C2C(=O)OC(=O)[C@H]2O[C@@H]1O | 111 ± 2 |
| CC(=C=C1CC(=O)OC1=O)C(=O)O | -107 ± 2 |
| C=C=C(OCO)C1=CC(=O)OC1=O | 58 ± 2 |


NOC(=O)C1CO1

| product | reaction energy (kJ/mol) |
|---|---|
| NOC(=O)CC=O | -98 ± 2 |
| CC(=O)C(=O)ON | -101 ± 2 |
| O[C@]1([C@H]2CO2)NO1 | 75 ± 2 |
| NO/C(O)=C1/CO1 | 162 ± 2 |


Cc1ccc(C2=CC(=O)OC2=O)cc1.[N-]=[N+]=N

| product | reaction energy (kJ/mol) |
|---|---|
| C[C@]12C=CC(C3=CC(=O)OC3=O)=C[C@H]1NN=N2 | 31 ± 5 |


C=C(S)C1(N)CS1

| product | reaction energy (kJ/mol) |
|---|---|
| C=C(S)C(=N)CS | -9 ± 2 |
| NC1=C(S)CSC1 | -85 ± 2 |
| C=[S+][C-](N)C(=C)S | 131 ± 2 |
| C/C(S)=C(/N)C=S | -41 ± 2 |
| CC(=S)C1(N)CS1 | -23 ± 2 |